[1,5] shift of a group, calculated (gas phase, no zero-point energy; closed-shell steps only)

(barrier, reaction energy; kJ/mol)
C=N/C=C1/SCN1O → OC/N=C\C1=NCS1: 164 ± 2, -157 ± 2
C=C1OC(=O)OC2=NN=CC12 → C=C1OC(=O)OC12C=CN=N2: 155 ± 3, 1 ± 3
CC(O)/C=C(/N)C#CN → C/C=C/C(N)=C=C(N)O: 197 ± 3, -33 ± 3
CC#C/N=C\C(C)NN → CC(C)=C=N/C=C/NN: 286 ± 9, -54 ± 3
FC(F)(F)[C@H]1C[C@@]12C=CC=[S+]2 → FC(F)(F)[C@H]1CC2=[S+]C=C[C@@H]21: 74 ± 3, 56 ± 3
C/C=C/C(=C\OS)CC → CC/C(C=O)=C/C(C)S: 117 ± 9, -110 ± 3